Ring closure (ring of 4): 10 computed examples (gas phase, electronic energies; closed-shell steps only)

(barrier, reaction energy; kJ/mol)
C=C(S)C(=C=O)N1CC1 | O=C1CC(S)=C1N1CC1 | 77 ± 3 | -47 ± 3
CO/C(=C\CO)N=O | COC1=NOC1CO | 128 ± 9 | -46 ± 9
C=C=C(C=O)/C(C)=C/C | C=C1C(C=O)=C(C)C1C | 136 ± 2 | -27 ± 2
C=C=C(N)C(=C)F | C=C1CC(F)=C1N | 140 ± 2 | -31 ± 2
C=C(O)C(=C)C/C=C/O | O/C=C/CC1=C(O)CC1 | 191 ± 2 | 28 ± 2
C=C/C(=C\C)N=C=O | CC1CC=C1N=C=O | 204 ± 2 | 31 ± 2
C=C(C=N)C(C)C | CC(C)C1=CNC1 | 219 ± 2 | 89 ± 2
C/C(O)=C(Br)\N=C/N | C[C@]1(O)C(Br)=N[C@H]1N | 220 ± 2 | 54 ± 2
C=C([SiH3])/C=C(\N)CC | CCC1(N)C=C([SiH3])C1 | 225 ± 2 | 53 ± 2
C=C1CC(Cl)P/C1=C(/N)CC | CC[C@]1(N)CC2=C1P[C@@H](Cl)C2 | 260 ± 3 | 89 ± 3